[R]C1CO1 with methanethiolate: calculated barriers against R (gas phase, no zero-point energy; relative to the pair in contact; lowest routes found)

R = ethynyl: C#CC1CO1.C[S-] → C#CC([O-])CSC

R,barrier / kcal/mol,reaction energy / kcal/mol
phenoxy,9.5 ± 0.8,-28.5 ± 0.8
cyanomethyl,9.8 ± 0.6,-19.2 ± 0.6
difluoromethyl,10.8 ± 0.6,-14.8 ± 0.6
H,11.0 ± 0.4,-12.6 ± 0.3
4-aminophenyl,11.2 ± 0.8,-16.1 ± 0.8
ethyl,11.6 ± 0.5,-11.7 ± 0.5
ethynyl,11.7 ± 0.5,-16.9 ± 0.5
methoxy,11.8 ± 0.5,-23.2 ± 0.5
vinyl,11.9 ± 0.5,-12.8 ± 0.5
2-thienyl,12.7 ± 0.7,-17.1 ± 0.7
4-chlorophenyl,12.9 ± 0.8,-15.2 ± 0.9
2-furyl,13.2 ± 0.7,-14.9 ± 0.7